Easiest reactions found, calculated (gas phase, electronic energies; from a machine-learned potential)

From FC12CN(CO1)O2

| product | barrier (kcal/mol) | reaction energy (kcal/mol) | kind |
|---|---|---|---|
| C=NCOC(=O)F | 28.2 ± 2.1 | -63.0 ± 0.5 |  |